[1,3] shift of a group, calculated barrier and reaction energy (electronic energies, gas phase; closed-shell steps only; from a machine-learned potential)

(barrier, reaction energy; kcal/mol)
C/N=N\C12C=CCC1=N2 → Cn1nc2c(n1)CC=C2: 2.1 ± 0.7, -82.7 ± 0.6
C[BH-](C)/[NH+]=C(\C)S → CBNC(C)(C)S: 43.2 ± 0.5, -25.3 ± 0.5
CC(C)OC#CCCl → C=C=C(Cl)OC(C)C: 45.3 ± 0.6, -4.8 ± 0.6
C=C1O[C@@H](F)NO[C@@]1(C)C=O → C[C@@]1(C=O)ON[C@H](F)CC1=O: 51.0 ± 0.8, -16.0 ± 0.8
O=[N+]([O-])[C@H]1[C@@H]2[C@@H](C(F)F)[C@@H]21 → [O-][N+]1=C[C@@H]2[C@H](O1)[C@H]2C(F)F: 63.2 ± 2.2, -13.4 ± 0.7
CC1=C(C#CN=O)C1 → CC1=C(C(=O)C#N)C1: 65.8 ± 0.6, -85.3 ± 0.6